Hydrogen transfer between molecules: 10 computed examples (gas phase, no zero-point energy; relative to the pair in contact; products in contact; from a machine-learned potential)

reaction energy, barrier in kcal/mol
C[C+](C)C.FCOc1ccccc1 | CC(C)C.F/C=[O+]/c1ccccc1 | 14.0 ± 0.9 | 20.9 ± 0.9
C[O-].FCc1ccc(Cl)cc1 | CO.FCc1[c-]cc(Cl)cc1 | 5.1 ± 0.8 | 5.7 ± 0.8
CP(C)CF.[OH-] | CP(C)[CH-]F.O | 9.8 ± 0.5 | 10.7 ± 0.4
C=C[O-].CC(=O)OC(=O)CC(C)C | C=C([O-])OC(=O)CC(C)C.C=CO | 1.2 ± 0.5 | 7.3 ± 0.5
C#CCC(=O)OC(C)=O.[C-]#N | C#C/C=C(/[O-])OC(C)=O.C#N | -4.5 ± 0.8 | 12.9 ± 0.8
COc1ccc(CF)cc1.[OH-] | COc1ccc([CH-]F)cc1.O | 5.4 ± 0.8 | 9.6 ± 0.8
CC(=O)OC(C)=O.[CH2-]C#N | C=C([O-])OC(C)=O.CC#N | -15.2 ± 0.7 | 7.0 ± 0.7
C=C[O-].CC(=O)OC(=O)CC(F)F | C=CO.CC(=O)O/C([O-])=C\C(F)F | -2.7 ± 0.9 | 9.8 ± 0.9
COc1ccc(CF)cc1.C[O-] | CO.COc1ccc([CH-]F)cc1 | 7.2 ± 0.8 | 9.8 ± 0.8
CC(=O)OC(=O)CC(F)(F)F.CC(=O)[O-] | C=C([O-])OC(=O)CC(F)(F)F.CC(=O)O | 11.2 ± 1.1 | 13.1 ± 1.1